Calculated relative energies of isomers, eV (gas phase, electronic energies; best shapes found; from a machine-learned potential, ±0.03 eV)

O=C(O)C1CNC1=O < O=C=NCC=C(O)O < C=[NH+]C(=O)/C=C(\[O-])O < O=C(O)C1CN=C1O < O=C1NCC1=C(O)O
0.00, 0.67, 0.71, 0.73, 0.83

CC(C)/C(=C/N)C(Cl)C=S < CC(C)/C(=C/Cl)C1(N)CS1 < CC(C)/C(=C/Cl)C(N)C=S < CC(C)[C@]1(CCl)N[C@H]1C=S < CC(C)/C(=C/Cl)[C@H]1N[C@H]1S < CC(C)/C(=C/Cl)C([NH3+])[C-]=S
0.00, 0.06, 0.25, 0.44, 0.67, 2.83